Isomers by computed energy, kcal/mol (gas phase, no zero-point energy; best shapes found)

C=CC(F)(F)CNC=O < OCC1=CNCC1(F)F < C=C1C(O)NCC1(F)F < C=CC(F)(F)C/N=C/O < C=C(C=O)C(F)(F)CN < C=CC(F)(F)C/N=C\O < C[C@]12O[C@H]1NCC2(F)F < OC1NCC(F)=C1CF < O[C@]12C[C@H]1NCC2(F)F
0.0, 8.0 ± 0.6, 9.7 ± 0.6, 11.0 ± 0.6, 12.7 ± 0.6, 14.5 ± 0.6, 16.1 ± 0.6, 17.4 ± 0.6, 22.4 ± 0.6

C=CC1=NCC(C)O1 < C=CCNC(=O)C=C < C=C=C1NCC(C)O1 < C=C=C=NCC(C)O
0.0, 3.5 ± 0.6, 33.5 ± 0.6, 46.7 ± 0.6

C=C(S)C([SiH3])C=C=S < C#CSC/C(S)=C/[SiH3] < [SiH3]/C=C1/CS[C]CS1
0.0, 12.4 ± 0.6, 20.8 ± 0.6

OCC1CC=CC=CN1 < O=CC1CC=CCCN1 < C1=C[C@H]2C[C@H](CO2)NC1 < NC/C=C\C1CC=CO1 < C=C[C@H]1C[C@@H](N=C)CO1 < CC1/C=C\CN/C=C\O1 < CC1/C=C\C/N=C\CO1
0.0, 3.1 ± 0.6, 6.1 ± 0.6, 14.0 ± 0.6, 17.2 ± 0.6, 17.5 ± 0.7, 20.2 ± 0.6

CC(C)(C)/[O+]=C/CCN=C=S < C/[O+]=C(\CN=C=S)C(C)(C)C < CC(C)(C)OC1CN(C#[S+])C1 < CC(C)(C)[O+]1CC1CN=C=S < CC(C)(C)OCC1CN1C#[S+]
0.0, 7.1 ± 0.8, 18.0 ± 0.8, 22.8 ± 0.8, 32.8 ± 0.8

C[C@@H]1[SiH2]OCC[C@]1(C)F < CC(=O)[C@](C)(F)[C@H](C)[SiH3] < C[C@H]([SiH3])[C@@](C)(F)CC=O < C[C@H]([SiH3])[C@@](C)(F)[C@@H]1CO1
0.0, 33.4 ± 0.6, 41.2 ± 0.6, 63.0 ± 0.6

C=C1C=CCBO1 < C=C1BCC=CO1 < C#CBC/C=C\O < C1=COC2CB2C1
0.0, 40.9 ± 0.5, 62.3 ± 0.5, 65.9 ± 0.5

CC(C)C(F)SPF < C[C@H](F)[C@](C)(S)PF < CC(C)(PF)C(F)S < CC(C)(S)C(F)PF
0.0, 9.1 ± 0.6, 13.1 ± 0.6, 16.2 ± 0.6

CSC(=S)C(=N)Cl < CSC(=N)C(=S)Cl < CSC1(Cl)SC1=N < CSC1(Cl)N=C1S < CSC1(Cl)NC1=S < CS/C(Cl)=[NH+]\[C-]=S < C[SH+]C1(Cl)N=C1[S-]
0.0, 4.7 ± 0.5, 18.4 ± 0.5, 30.4 ± 0.5, 30.5 ± 0.5, 58.8 ± 2.1, 59.4 ± 0.5

CCC#CC(=S)C(=O)F < CC=C=C=C(S)C(=O)F < C=C=C=C(SC)C(=O)F < O=C(F)C(S)=C=C1CC1 < O=C(F)C1=C(C2CC2)S1 < CCC1=C=C2SC2(F)O1
0.0, 3.5 ± 0.6, 5.9 ± 0.6, 13.0 ± 0.6, 17.9 ± 0.7, 73.6 ± 2.1